Easiest reactions found, calculated (gas phase, no zero-point energy; reactants and products apart)

{
  "reactant": "BO.c1coc(C2CC2)c1",
  "reactions_kcal_mol": [
    {
      "product": "OB[C@@H]1C=C[C@@H](C2CC2)O1",
      "barrier": 32.3,
      "reaction_energy": -11.6,
      "error": 0.7,
      "type": "addition"
    },
    {
      "product": "BOC1(C2CC2)CC=CO1",
      "barrier": 50.0,
      "reaction_energy": -0.5,
      "error": 0.7,
      "type": "addition"
    },
    {
      "product": "BO[C@@H]1C=C[C@@H](C2CC2)O1",
      "barrier": 54.8,
      "reaction_energy": 1.9,
      "error": 0.7,
      "type": "addition"
    },
    {
      "product": "BO[C@@H]1C=CO[C@H]1C1CC1",
      "barrier": 55.4,
      "reaction_energy": 4.4,
      "error": 0.7,
      "type": "addition"
    }
  ]
}

{
  "reactant": "O=C(O)OCCCO",
  "reactions_kcal_mol": [
    {
      "product": "O=C=O.OCCCO",
      "barrier": 45.0,
      "reaction_energy": -0.4,
      "error": 0.3,
      "type": "loss of carbon dioxide"
    },
    {
      "product": "C=CCO.O=C(O)O",
      "barrier": 50.8,
      "reaction_energy": 16.5,
      "error": 0.3
    },
    {
      "product": "C=CCOC(=O)O.O",
      "barrier": 66.5,
      "reaction_energy": 13.7,
      "error": 0.3,
      "type": "loss of water"
    },
    {
      "product": "O=CCCO.O[C]O",
      "barrier": 108.2,
      "reaction_energy": 63.6,
      "error": 0.4
    }
  ]
}

{
  "reactant": "CC#CCC1=NCN1C",
  "reactions_kcal_mol": [
    {
      "product": "C=N/C(CC#CC)=N/C",
      "barrier": 27.2,
      "reaction_energy": -6.5,
      "error": 0.6,
      "type": "ring opening"
    },
    {
      "product": "C=NC.CC#CCC#N",
      "barrier": 49.8,
      "reaction_energy": 0.1,
      "error": 2.1,
      "type": "retro-[2+2] cycloaddition"
    },
    {
      "product": "CC#C/C=C1/[N-]C[NH+]1C",
      "barrier": 74.0,
      "reaction_energy": 31.2,
      "error": 0.7,
      "type": "[1,3] hydrogen shift"
    }
  ]
}